Calculated relative energies of isomers, kJ/mol (electronic energies, gas phase; best shapes found; ±3 kJ/mol)

isomer,energy
CC1=CCC(NC=O)C1,0
CC1=CCC(/N=C/O)C1,46
CC1=C[C@@H]2C[C@H]1[C@H](O)N2,79
C[C@@]12C=C[C@@H](C1)N[C@@H]2O,82
C=C[C@@]1(C)CC=N[C@H]1O,88